Computed reactions, easiest found (gas phase, electronic energies; products apart; from a machine-learned potential, ±2 kJ/mol)

Start: O=C=C1[C@@H]2O[C@]12F
1. O=C=C=CC(=O)F; ΔE -332 kJ/mol   barrier 5 kJ/mol
2. O=C=C=C(F)C=O; ΔE -280 kJ/mol   barrier 28 kJ/mol

* * *

Start: CC1=C(OC=O)C1(C)O
1. C/C(O)=C(\C)[C]OC=O; ΔE +17 kJ/mol   barrier 117 kJ/mol
2. C[C@]1(C=O)C(=O)[C@@]1(C)O; ΔE -31 kJ/mol   barrier 209 kJ/mol
3. C=C1C(C)=C1OC=O.O; ΔE +84 kJ/mol   barrier 247 kJ/mol
4. C=C1C(=O)C1(C)O.C=O; ΔE +154 kJ/mol   barrier 280 kJ/mol
5. C.CC1=C(OC=O)C1=O; ΔE +25 kJ/mol   barrier 351 kJ/mol

* * *

Start: C=C=C(CF)N(C)CC
1. C=C[C-](CF)[N+](=C)CC; ΔE +29 kJ/mol   barrier 151 kJ/mol
2. C=C.C=C/C(CF)=N\C; ΔE +23 kJ/mol   barrier 229 kJ/mol
3. C#CC(=C)N(C)CC.F; ΔE +37 kJ/mol   barrier 267 kJ/mol

* * *

Start: CCC1(Cl)OCCO1
1. CC=C1OCCO1.Cl; ΔE +95 kJ/mol   barrier 114 kJ/mol
2. CCC(=O)OCCCl; ΔE -53 kJ/mol   barrier 235 kJ/mol
3. CC(Cl)C1OCCO1; ΔE +31 kJ/mol   barrier 280 kJ/mol
4. C/C=C(/Cl)OCCO; ΔE +92 kJ/mol   barrier 321 kJ/mol
5. C1CO1.CCC(=O)Cl; ΔE +126 kJ/mol   barrier 335 kJ/mol
6. CC=O.CCC(=O)Cl; ΔE +16 kJ/mol   barrier 338 kJ/mol
7. C=C1OCCO1.CCl; ΔE +123 kJ/mol   barrier 372 kJ/mol

* * *

Start: ClC1=CN=CCC1
1. ClC1C=NC=CC1; ΔE +6 kJ/mol   barrier 189 kJ/mol
2. ClC1=CCCN=C1; ΔE +4 kJ/mol   barrier 193 kJ/mol
3. C=C/N=C\C(=C)Cl; ΔE +99 kJ/mol   barrier 212 kJ/mol
4. Cl[C@@]12C=NC[C@@H]1C2; ΔE +46 kJ/mol   barrier 266 kJ/mol
5. Cl[C@@H]1C=N[C@H]2C[C@@H]12; ΔE +42 kJ/mol   barrier 272 kJ/mol
6. Cl[C@@H]1C=N[C@@H]2C[C@H]12; ΔE +46 kJ/mol   barrier 285 kJ/mol

* * *

Start: FC1CCCBC1=S
1. FBCCCC=C=S; ΔE -98 kJ/mol   barrier 104 kJ/mol
2. FC1CCC[BH-]1C#[S+]; ΔE +70 kJ/mol   barrier 113 kJ/mol
3. BC(=S)C(F)CC=C; ΔE +107 kJ/mol   barrier 123 kJ/mol
4. F[C@@H]1CCCB2S[C@H]21; ΔE -73 kJ/mol   barrier 194 kJ/mol
5. FC1CCCB=C1S; ΔE +92 kJ/mol   barrier 228 kJ/mol